Easiest reactions found, calculated (gas phase, electronic energies; products apart; ±3 kJ/mol)

Start: CB[C@H]1CC[C@H](F)P1C

| product | barrier (kJ/mol) | reaction energy (kJ/mol) | kind |
|---|---|---|---|
| CBC.FC1CCC=P1 | 158 | 109 |  |
| C/B=C/CCC(F)PC | 198 | 159 |  |
| CBC1CC=CP1C.F | 243 | 37 | loss of hydrogen fluoride |